Lowest calculated barriers found (gas phase, no zero-point energy; products apart; ±2 kJ/mol)

# CC(C)(CO)N=O
  C=O.CC(C)=NO   Ea = 132 kJ/mol; reaction energy +14 kJ/mol  (loss of formaldehyde)
  CC1(C)CON1O   Ea = 277 kJ/mol; reaction energy +121 kJ/mol
# CC([SiH3])SNC(N)=O
  CC([SiH3])S/N=C(\N)O   Ea = 181 kJ/mol; reaction energy +57 kJ/mol  ([1,3] hydrogen shift)
  CC([SiH3])=S.N=C(N)O   Ea = 187 kJ/mol; reaction energy +116 kJ/mol
  CC([SiH3])SNC(=N)O   Ea = 214 kJ/mol; reaction energy +65 kJ/mol  ([1,3] hydrogen shift)
  CC([SiH3])SN=C=O.N   Ea = 218 kJ/mol; reaction energy +109 kJ/mol  (loss of ammonia)
  CC([SiH3])SN.N=C=O   Ea = 235 kJ/mol; reaction energy +100 kJ/mol  (loss of isocyanic acid)
  CC([SiH3])=S.NC(N)=O   Ea = 292 kJ/mol; reaction energy +54 kJ/mol